Loss of ketene, calculated (electronic energies, gas phase; products apart; closed-shell steps only)

reaction energy, barrier in kcal/mol
C#COC(C)C(C)(C)Br → C=C=O.C=CC(C)(C)Br: -14.3 ± 0.6, 31.0 ± 0.6
CC(=O)O/C(F)=N/C[SiH2]O → C=C=O.O=C(F)NC[SiH2]O: +12.7 ± 0.7, 39.7 ± 0.7
CC=C=C(CC)SC(C)=O → C/C=C/C(=S)CC.C=C=O: +15.3 ± 0.7, 48.2 ± 0.7
C=C(O)S/C(=N\C)C(=O)OC → C/N=C(\S)C(=O)OC.C=C=O: +11.0 ± 0.8, 54.1 ± 0.8
C=C(O)C1CCC1=O → C=C=O.CCC=C=O: +19.7 ± 0.3, 68.7 ± 0.4
CC(=O)C(N)C(O)=C(C)C → C=C=O.CC(C)/C(O)=C\N: +35.2 ± 0.7, 70.0 ± 0.7